Computed reactant, transition state and product (electronic energies, gas phase; from a machine-learned potential, ±2 kJ/mol)

O=C(O)[C@H](S)C[C@@H]1CO1 → OC1(O)S[C@@H]1C[C@@H]1CO1

Start (Å)
C 0.1 -0.1 -0.6
C -0.4 -0.3 0.8
C -0.6 -1.7 1.2
O -1.0 -2.6 0.4
O -0.3 -2.0 2.4
C 0.4 1.3 -0.9
C 1.6 1.7 -1.7
O 1.6 1.8 -0.3
S -2.0 0.6 1.1
H -0.7 -0.5 -1.3
H 1.0 -0.7 -0.7
H 0.3 0.2 1.5
H -0.5 -2.9 2.6
H -0.4 2.0 -0.9
H 2.3 0.9 -2.0
H 1.7 2.6 -2.2
H -2.7 -0.1 0.3

Saddle point (Å), 157 kJ/mol above the start
C 0.2 -0.0 -0.6
C -0.4 -0.2 0.8
C -0.7 -1.6 1.1
O -1.6 -2.3 0.5
O -0.1 -2.2 2.1
C 0.5 1.4 -0.8
C 1.6 1.9 -1.6
O 1.6 1.9 -0.1
S -2.1 0.4 1.0
H -0.5 -0.4 -1.3
H 1.2 -0.6 -0.6
H 0.2 0.2 1.6
H -0.5 -3.1 2.2
H -0.4 2.1 -0.7
H 2.3 1.1 -2.0
H 1.6 2.8 -2.1
H -2.2 -1.5 0.1

Product (Å), 101 kJ/mol from the start
C 0.3 -0.0 -0.6
C -0.1 -0.3 0.8
C -0.9 -1.5 1.2
O -1.3 -2.4 0.2
O -0.5 -2.1 2.3
C 0.5 1.5 -0.8
C 1.6 2.0 -1.6
O 1.6 2.0 -0.2
S -1.9 0.1 1.3
H -0.5 -0.4 -1.3
H 1.2 -0.5 -0.8
H 0.6 0.0 1.6
H -1.2 -2.8 2.5
H -0.4 2.1 -0.7
H 2.2 1.3 -2.1
H 1.5 3.0 -2.1
H -2.0 -2.0 -0.3

Changing bonds at start, saddle and product (Å; atoms numbered as listed): S9-H17 1.34, 2.11, 2.60; C3-S9 2.69, 2.46, 1.85; O4-H17 2.94, 1.02, 0.96


CCC1=C([C]N)C1 → C=C(N)C#CCC

Start (Å)
C 1.9 -0.1 1.4
C 1.3 -0.9 0.2
C 0.3 -0.0 -0.5
C -1.0 0.4 -0.6
C -2.3 0.3 -0.2
N -3.0 -0.7 -0.7
C 0.1 1.4 -1.0
H 2.7 -0.7 1.9
H 2.4 0.8 1.0
H 1.2 0.2 2.1
H 2.1 -1.2 -0.5
H 0.8 -1.8 0.6
H -4.0 -0.8 -0.4
H -2.7 -1.3 -1.4
H 0.3 2.2 -0.3
H 0.2 1.6 -2.0

Saddle point (Å), 134 kJ/mol above the start
C 1.7 -0.4 1.7
C 1.7 -1.0 0.3
C 0.5 -0.7 -0.6
C -0.7 -0.3 -0.3
C -1.8 0.5 -0.4
N -3.0 0.1 -0.9
C -0.6 1.2 -1.0
H 2.6 -0.7 2.3
H 1.7 0.7 1.6
H 0.8 -0.7 2.2
H 2.6 -0.7 -0.2
H 1.7 -2.1 0.4
H -3.6 0.9 -1.0
H -2.9 -0.4 -1.8
H -0.1 1.9 -0.4
H -0.5 1.2 -2.1

Product (Å), -207 kJ/mol from the start
C 1.7 -0.9 2.2
C 1.6 -1.3 0.7
C 0.6 -0.6 0.0
C -0.3 0.1 -0.5
C -1.3 0.8 -1.2
N -2.4 0.1 -1.5
C -1.2 2.1 -1.4
H 2.5 -1.4 2.7
H 1.9 0.2 2.3
H 0.8 -1.1 2.7
H 2.5 -1.2 0.2
H 1.4 -2.4 0.7
H -3.0 0.5 -2.2
H -2.3 -0.9 -1.7
H -0.3 2.7 -1.1
H -1.9 2.7 -2.0

Changing bonds at start, saddle and product (Å; atoms numbered as listed): C3-C7 1.49, 2.20, 3.54; C4-C7 1.52, 1.65, 2.42; C5-C7 2.77, 1.47, 1.34